Computed barriers for different R in [R]CS(=O)(=O)Cl with methanethiol (addition) (electronic energies, gas phase; relative to separate molecules; lowest routes found; ±0.7 kcal/mol)

R = 4-chlorophenyl: CS.O=S(=O)(Cl)Cc1ccc(Cl)cc1 → CSS(=O)(O)(Cl)Cc1ccc(Cl)cc1

| R | barrier relative to R = H (kcal/mol) | reaction energy (kcal/mol) |
|---|---|---|
| ethynyl | 5.1 | 38.5 |
| methoxymethyl | -0.9 | 33.5 |
| dimethylphosphino | 2.3 | 37.9 |
| hydroxymethyl | 9.2 | 44.2 |
| 4-chlorophenyl | -0.6 | 34.4 |
| dihydroxyboryl | 3.9 | 38.5 |
| isopropyl | -1.9 | 34.6 |
| carboxy | 1.9 | 35.6 |
| H | 0.0 | 36.0 |
| methoxycarbonyl | 2.8 | 37.4 |
| acetyl | 0.4 | 36.6 |
| difluoromethyl | -1.0 | 36.2 |
| methyl | -1.7 | 35.0 |
(R = H: 43.8 kcal/mol)